Calculated relative energies of isomers, eV (gas phase, electronic energies; best shapes found; from a machine-learned potential, ±0.018 eV)

BrC1CCSC1 < CC1(Br)CSC1 < BrCCC1CS1 < BrCC1CSC1
0.00, 0.57, 0.62, 0.72